Calculated reaction path (gas phase, no zero-point energy; ±0.5 kcal/mol)

OC1=C(Cl)NC1F → N=C(Cl)/C(O)=C/F (ring opening)

10
reactant, positions in Å
O -1.247 -1.579 0.467
C -0.497 -0.519 0.135
C -0.471 0.484 -0.748
Cl -1.354 0.944 -2.118
N 0.605 1.228 -0.127
C 0.711 0.068 0.806
F 0.562 0.423 2.109
H -2.023 -1.606 -0.100
H 1.423 1.308 -0.727
H 1.646 -0.480 0.703

10
transition state, 25.5 kcal/mol above the reactant
O -1.173 -1.584 0.588
C -0.379 -0.557 0.201
C -0.519 0.498 -0.654
Cl -1.562 0.644 -2.008
N 0.396 1.427 -0.280
C 0.916 -0.262 0.708
F 1.181 -0.418 1.997
H -2.085 -1.287 0.605
H 0.864 1.832 -1.102
H 1.811 -0.316 0.107

10
product, -18.8 kcal/mol relative to the reactant
O -1.195 -1.310 0.584
C -0.179 -0.442 0.367
C -0.288 0.611 -0.660
Cl -1.682 0.395 -1.737
N 0.524 1.561 -0.782
C 0.951 -0.526 1.076
F 1.098 -1.466 2.007
H -1.881 -1.153 -0.074
H 0.315 2.163 -1.571
H 1.785 0.145 0.953

Bond lengths, start to saddle to product (Å; atoms in order): N5–C6 1.49, 2.03, 2.83